[1,3] shift of a group: 25 computed examples (gas phase, electronic energies; closed-shell steps only; machine-learned potential)

barrier, reaction energy in kcal/mol
CC#CC(C)(C)Cl → CC(C)=C=C(C)Cl: 48.5 ± 0.5, 0.3 ± 0.5
C/[N+]([O-])=C/c1ccc(C#N)cc1 → [CH]N(C)Oc1ccc(C#N)cc1: 75.7 ± 0.8, 48.4 ± 0.9
N#C[C@]12C=C[C@H](C1)C2 → N#C[C@@]12CC=C[C@@H]1C2: 39.8 ± 2.1, -18.4 ± 0.6
S=C1C2ONCN12 → C1N=C2SC2ON1: 15.6 ± 0.5, 1.2 ± 0.5
CCC(F)(C#CF)C(=N)N → CCC(=C=C(F)F)C(=N)N: 55.8 ± 0.7, -16.8 ± 0.7
O=C(F)C1=NCCO1 → O=C(F)C(=O)N1CC1: 58.6 ± 0.6, 16.1 ± 0.6
CC(=O)C[SiH2]OCCF → C=C(C)O[SiH2]OCCF: 25.1 ± 0.6, -11.0 ± 0.6
CO[SiH2]CC(C)=O → C=C(C)O[SiH2]OC: 25.6 ± 0.5, -11.3 ± 0.5
N/C([O-])=C\C=O → [CH-]=COC(N)=O: 76.8 ± 0.5, 50.6 ± 0.4
S=C=CS → C#CSS: 62.2 ± 2.0, 11.4 ± 0.3
B/C(=C/F)C1=CN1O → B/C(=C/F)C1(O)C=N1: 20.7 ± 0.6, -56.5 ± 0.6
CCN1CC=CC1(C)O → CCN1CC1/C=C(\C)O: 71.4 ± 2.1, 24.9 ± 0.6
NCN=C=NCS → C=N/C(S)=N/CN: 47.7 ± 0.5, 0.3 ± 0.5
OCC1=C[SiH]1O → C=C1[C@@H](O)[Si@@H]1O: 76.4 ± 0.5, 13.7 ± 0.4
C[SiH2]SC(=O)C(=O)F → C[SiH2]OC(=S)C(=O)F: 15.2 ± 0.6, -4.7 ± 0.6
CC(=O)NCO[SiH2]NC(C)=O → CC(=N)O[SiH2]OCNC(C)=O: 14.4 ± 0.8, 3.7 ± 0.8
N#C[C@]12C=C[C@H](C1)C2 → N#CC1=C[C@@H]2C[C@@H]2C1: 35.4 ± 2.1, -19.6 ± 0.6
C/[N+]([O-])=C/P(C)C → [CH]N(C)OP(C)C: 37.7 ± 0.5, 25.9 ± 0.5
C/[N+]([O-])=C/Cc1ccccc1 → [CH]N(C)OCc1ccccc1: 86.8 ± 0.8, 43.4 ± 0.8
NC#CC(O)(O)F → NC(O)=C=C(O)F: 60.2 ± 0.5, 0.4 ± 0.5
CC(F)=C=C1CO1 → C/C(F)=C1/CC1=O: 32.0 ± 2.1, -20.5 ± 0.5
C/[N+]([O-])=C/CC(=O)O → [CH]N(C)OCC(=O)O: 96.1 ± 0.6, 48.0 ± 0.6
CC1=NCSC1=S → CC(=C=S)N1CS1: 77.3 ± 2.1, 58.2 ± 0.5
CC(C)(Cl)C#CNS → CC(C)(Cl)C(S)=C=N: 46.9 ± 2.1, -28.7 ± 0.6
CC(C)=C(C)C1=CN1O → CC(C)=C(C)C1(O)C=N1: 19.8 ± 0.7, -48.7 ± 0.6